Calculated start, saddle point and product (gas phase, no zero-point energy; ±2 kJ/mol)

C/N=C(/N)CON → CNC(=N)CON ([1,3] hydrogen shift)

Reactant (Å):
C -1.160 -1.741 1.356
N -0.407 -1.857 0.125
C 0.036 -0.819 -0.463
N 0.630 -0.943 -1.698
C -0.108 0.609 0.023
O 0.843 1.419 -0.650
N 0.637 2.772 -0.228
H -0.765 -2.453 2.079
H -2.197 -2.023 1.167
H -1.164 -0.751 1.820
H 1.287 -0.228 -1.953
H 0.881 -1.888 -1.931
H -1.118 0.970 -0.188
H 0.059 0.664 1.096
H 0.513 3.282 -1.097
H 1.542 3.055 0.136

Transition state (Å), 197 kJ/mol above it:
C -0.596 -1.875 1.322
N -0.094 -1.679 -0.015
C -0.162 -0.582 -0.741
N -0.010 -0.974 -2.001
C -0.360 0.824 -0.259
O 0.919 1.440 -0.281
N 0.753 2.783 0.197
H 0.056 -2.563 1.857
H -1.602 -2.298 1.314
H -0.624 -0.937 1.879
H 0.388 -0.341 -2.681
H 0.097 -2.114 -1.274
H -1.047 1.354 -0.921
H -0.769 0.841 0.752
H 1.167 3.351 -0.536
H 1.392 2.838 0.984

Product (Å), at 6 kJ/mol:
C -0.097 -1.528 1.224
N 0.210 -1.598 -0.189
C -0.205 -0.655 -1.091
N -0.362 -0.985 -2.318
C -0.439 0.735 -0.550
O 0.762 1.200 0.046
N 0.477 2.473 0.646
H 0.459 -2.307 1.739
H -1.160 -1.666 1.439
H 0.225 -0.571 1.623
H -0.580 -0.167 -2.875
H 0.235 -2.518 -0.598
H -0.737 1.390 -1.369
H -1.239 0.730 0.195
H 1.043 3.129 0.116
H 0.917 2.406 1.558

Changing bonds at start, saddle and product (Å; atoms numbered as listed): N4-H12 1.01, 1.36, 2.38; N2-H12 2.43, 1.35, 1.01